[R]C=C=O with pyrrole (addition): calculated barriers for 8 substituents R (gas phase, electronic energies; relative to separate molecules; lowest routes found; ±0.7 kcal/mol)

R = formyl: O=C=CC=O.c1cc[nH]c1 → O=C/C=C(\O)C1C=CN=C1

| R | barrier relative to R = H (kcal/mol) | reaction energy (kcal/mol) |
|---|---|---|
| trifluoromethoxy | -13.4 | -15.0 |
| methoxy | -12.1 | -13.8 |
| 4-pyridyl | -4.4 | -1.0 |
| difluoromethyl | -3.9 | -1.5 |
| formyl | -2.5 | 1.8 |
| mercapto | -2.1 | -4.8 |
| 2-hydroxyethyl | -1.4 | -0.3 |
| H | 0.0 | 1.3 |
(R = H: 44.9 kcal/mol)